Calculated barriers for different R in [R]C(O)CC(C)=O ([1,3] hydrogen shift) (gas phase, no zero-point energy; closed-shell steps only; lowest routes found; ±0.5 kcal/mol)

R = difluoromethyl: CC(=O)CC(O)C(F)F → C/C(O)=C/C(O)C(F)F

barrier, kcal/mol
CC(=O)CC(O)N(C)C → C/C(O)=C/C(O)N(C)C: 70
CC(=O)CC(O)C(F)F → C/C(O)=C/C(O)C(F)F: 71
CC(=O)CC(O)NC(C)=O → CC(=O)NC(O)/C=C(/C)O: 71
CC(=O)CC(O)[SiH3] → C/C(O)=C/C(O)[SiH3]: 71
CC(=O)CC(O)Cl → C/C(O)=C/C(O)Cl: 72
CC(=O)CC(O)C(C)C → C/C(O)=C/C(O)C(C)C: 72
CC(=O)CC(O)F → C/C(O)=C/C(O)F: 72
CC(=O)CC(O)C1CC1 → C/C(O)=C/C(O)C1CC1: 73
CC(=O)CC(O)C(N)=O → C/C(O)=C/C(O)C(N)=O: 76